Computed reactions and their energies (electronic energies, gas phase; relative to separate molecules; products apart, ions in contact; closed-shell steps only; machine-learned potential)

reactant: CC(C)O[CH:3]([S:2]C#[CH:1])[CH3:4]
product: C(=[CH2:1])=[S:2].CC(C)O[CH:3]=[CH2:4]
bonds: broken S2–C3, C4–H5; formed C1–H5
reaction energy: 9.2 ± 0.6 kcal/mol

reactant: CC(C)O[CH:3](C)[S:2]C#[CH:1]
product: CC(C)O[CH:3](C)[CH:1]=C=[S:2]
bonds: broken S2–C3; formed C1–C3
reaction energy: -15.0 ± 0.6 kcal/mol

reactant: C#C[S:1][CH:2](OC(C)C)[CH3:3]
product: C#C[SH:1].CC(C)O[CH:2]=[CH2:3]
bonds: broken S1–C2, C3–H4; formed S1–H4
reaction energy: 25.0 ± 0.6 kcal/mol

reactant: CC(C)O[CH:2](C)SC#[CH:1]
product: CC(C)O/[C:2](C)=[S+]/[C-]=[CH2:1]
bonds: broken C2–H3; formed C1–H3
reaction energy: 33.9 ± 0.6 kcal/mol

reactant: C#CSC(C)[O:1][CH:2](C)[CH3:3]
product: C#CSC(C)[OH:1].C[CH:2]=[CH2:3]
bonds: broken O1–C2, C3–H4; formed O1–H4
reaction energy: 18.4 ± 0.6 kcal/mol

reactant: CC[N:1]1[CH2:2][CH:3](Cl)[C:4]1=O
product: CC[N:1]=[C:4]=O.Cl[CH:3]=[CH2:2]
bonds: broken N1–C2, C3–C4
reaction energy: 13.0 ± 0.6 kcal/mol

reactant: ClC1C[N:3]([CH2:2][CH3:1])C1=[O:4]
product: ClC1C[N:3]=C1[OH:4].[CH2:1]=[CH2:2]
bonds: broken C1–H5, C2–N3; formed O4–H5
reaction energy: 40.5 ± 0.6 kcal/mol

reactant: CC[N:1]1C[CH:2](Cl)[C:3]1=O
product: CC[NH:1]C[C:2](Cl)=[C:3]=O
bonds: broken N1–C3, C2–H4; formed N1–H4
reaction energy: 25.6 ± 0.6 kcal/mol

reactant: O=[C:4]1C(Cl)C[N:3]1[CH2:2][CH3:1]
product: O=[C:4](C(Cl)C[N:3]=[CH2:2])[CH3:1]
bonds: broken C1–C2, N3–C4; formed C1–C4
reaction energy: 8.7 ± 0.6 kcal/mol

reactant: CC[N:1]1[CH2:2]C(Cl)[C:3]1=O
product: CC/[N:1]=[CH:2]/C(Cl)[CH:3]=O
bonds: broken N1–C3, C2–H4; formed C3–H4
reaction energy: 13.3 ± 0.6 kcal/mol

reactant: C=NCC[CH2:1]F.ClC1C[NH:2][O:3]C1
product: C=NCC[C@H:1](F)[NH:2]C[C@H](Cl)C[OH:3]
bonds: broken C1–H4, N2–O3; formed C1–N2, H4–O3
reaction energy: -51.4 ± 0.8 kcal/mol

reactant: Cl[CH:3]1CNOC1.FCCC[N:2]=[CH2:1]
product: FCCC[NH:2][CH2:1][C:3]1(Cl)CNOC1
bonds: broken C3–H4; formed C1–C3, N2–H4
reaction energy: -21.7 ± 0.8 kcal/mol

reactant: C=C[C:1](=[O:2])[C:3](C)(C)[F:4]
product: C=C[C:1]1([F:4])[O:2][C:3]1(C)C
bonds: broken C3–F4; formed C1–F4, O2–C3
reaction energy: 18.3 ± 0.6 kcal/mol

reactant: C=CC(=O)[C:1](C)([CH3:2])[F:3]
product: C=CC(=O)[C:1](C)=[CH2:2].[FH:3]
bonds: broken C1–F3, C2–H4; formed F3–H4
reaction energy: 15.0 ± 0.6 kcal/mol

reactant: C[C:3](F)([C:2](=O)C=[CH2:1])[CH3:4]
product: C[C:3](F)=[CH2:4].O=[C:2]=C[CH3:1]
bonds: broken C2–C3, C4–H5; formed C1–H5
reaction energy: 29.2 ± 0.6 kcal/mol

reactant: CC(F)(C(=O)[CH:2]=[CH2:1])[CH3:3]
product: C[C@@]1(F)C(=O)[C@H:2]([CH3:1])[CH2:3]1
bonds: broken C3–H4; formed C1–H4, C2–C3
reaction energy: 3.9 ± 0.6 kcal/mol

reactant: CC(F)(C(=O)[CH:2]=[CH2:1])[CH3:3]
product: C[C@@]1(F)C(=O)[C@@H:2]([CH3:1])[CH2:3]1
bonds: broken C3–H4; formed C1–H4, C2–C3
reaction energy: 5.0 ± 0.6 kcal/mol

reactant: CC(F)(C(=O)[CH:2]=[CH2:1])[CH3:3]
product: CC1(F)C(=O)[CH2:2][CH2:1][CH2:3]1
bonds: broken C3–H4; formed C1–C3, C2–H4
reaction energy: -14.4 ± 0.6 kcal/mol

reactant: C/[N:1]=N/[CH2:2]CCl.C1C([C:4](=[O:3])[OH:5])[BH:6]1
product: C[N:1](/N=[CH:2]\CCl)[C:4]1([OH:3])C2C[BH-:6]2[OH+:5]1
bonds: broken C2–H7; formed N1–C4, H7–O3, O5–B6
reaction energy: 2.2 ± 0.9 kcal/mol

reactant: ClCC/[N:2]=N/[CH3:1].O[C:4](C1BC1)=[O:3]
product: O[C:4](C1BC1)([N:2](CCCl)N=[CH2:1])[OH:3]
bonds: broken C1–H5; formed N2–C4, H5–O3
reaction energy: 5.0 ± 0.8 kcal/mol

reactant: CC(C)/C(=[CH:1]/C)[O:2][CH2:3][CH3:4]
product: CC(C)C([CH2:1]C)=[O:2].[CH2:3]=[CH2:4]
bonds: broken O2–C3, C4–H5; formed C1–H5
reaction energy: 4.0 ± 0.4 kcal/mol

reactant: C/C=C(/C(C)C)[O:1][CH2:2][CH3:3]
product: C/C=C(/C(C)C)[OH:1].[CH2:2]=[CH2:3]
bonds: broken O1–C2, C3–H4; formed O1–H4
reaction energy: 15.0 ± 0.4 kcal/mol

reactant: C/C=[C:1](/C(C)C)[O:2][CH2:3]C
product: C/C=[CH:1]/C(C)C.C[CH:3]=[O:2]
bonds: broken C1–O2, C3–H4; formed C1–H4
reaction energy: 6.2 ± 0.4 kcal/mol

reactant: C/C=[C:1](\[O:2]CC)[CH:3](C)C
product: CC=[C:1]=[C:3](C)C.CC[OH:2]
bonds: broken C1–O2, C3–H4; formed O2–H4
reaction energy: 27.6 ± 0.4 kcal/mol

reactant: ClC[C@@H]1CC[CH+:1][C@H:2]1[CH2:3]O[CH3:4]
product: ClC[C@@H]1CC[C@@H:1]([CH2:3][O+]=[CH2:4])[CH2:2]1
bonds: broken C2–C3, C4–H5; formed C1–C3, C2–H5
reaction energy: -11.8 ± 0.7 kcal/mol

reactant: CO[CH2:3][C@H:2]1[C@H](CCl)CC[CH+:1]1
product: CO[C:3]1=[CH:1]CCC(CCl)[CH+:2]1.[H:4][H:5]
bonds: broken C1–C2, C3–H4, C3–H5; formed C1–C3, H4–H5
reaction energy: 14.2 ± 0.7 kcal/mol

reactant: COC[C@@H]1[CH+][CH2:3][CH2:2][C@H:1]1CCl
product: COCC(C=[CH2:3])[C+:1](CCl)[CH3:2]
bonds: broken C1–H4, C2–C3; formed C2–H4
reaction energy: 10.9 ± 0.7 kcal/mol

reactant: C[C:1](C)=C(F)[S:2][C:3](C)(C)[CH3:4]
product: C[C:3](C)=[CH2:4].C[CH:1](C)C(F)=[S:2]
bonds: broken S2–C3, C4–H5; formed C1–H5
reaction energy: 16.6 ± 0.7 kcal/mol

reactant: CC(C)=[C:1]([F:2])[S:3][C:4](C)(C)[CH3:5]
product: CC(C)=[C:1]=[S:3].C[C:4](C)=[CH2:5].[FH:2]
bonds: broken C1–F2, S3–C4, C5–H6; formed F2–H6
reaction energy: 37.2 ± 0.7 kcal/mol